Easiest reactions found, calculated (gas phase, no zero-point energy; reactants and products apart; closed-shell steps only; machine-learned potential)

O=C1[C@H](F)N2N[C@@H]12
1. O=C=CN/N=C/F; barrier 23.9 ± 0.6 kcal/mol, reaction energy -8.9 ± 0.5 kcal/mol
2. O=C(CF)C1N=N1; barrier 38.1 ± 0.5 kcal/mol, reaction energy -15.0 ± 0.5 kcal/mol
3. N=C/N=C/F.[C-]#[O+]; barrier 40.6 ± 2.1 kcal/mol, reaction energy -46.5 ± 0.5 kcal/mol
4. O=CC1[N-]/[N+]1=C/F; barrier 60.2 ± 0.5 kcal/mol, reaction energy 23.6 ± 0.5 kcal/mol
5. O=C1C=NN=C1F.[H][H]; barrier 62.8 ± 0.5 kcal/mol, reaction energy 3.1 ± 0.5 kcal/mol
6. O=C(F)[C@@H]1[C@@H]2NN21; barrier 63.0 ± 0.5 kcal/mol, reaction energy -1.2 ± 0.5 kcal/mol

C=N[C@](C)(Cl)[C@H](C)C(C)C
1. C=N/C(C)=C(\C)C(C)C.Cl; barrier 38.3 ± 0.7 kcal/mol, reaction energy 18.8 ± 0.7 kcal/mol
2. C=NC(=C)C(C)C(C)C.Cl; barrier 41.9 ± 0.7 kcal/mol, reaction energy 18.4 ± 0.7 kcal/mol
3. C/N=C(/C)Cl.CC=C(C)C; barrier 52.0 ± 0.7 kcal/mol, reaction energy 14.7 ± 0.7 kcal/mol

CC1ONC(=O)C1=O
1. CC=O.N=C=O.[C-]#[O+]; barrier 38.6 ± 0.6 kcal/mol, reaction energy -28.7 ± 0.6 kcal/mol
2. CC1ON=C(O)C1=O; barrier 50.4 ± 0.6 kcal/mol, reaction energy -2.7 ± 0.6 kcal/mol
3. CC1[OH+]N=C([O-])C1=O; barrier 53.3 ± 0.6 kcal/mol, reaction energy 39.3 ± 0.6 kcal/mol
4. C=CC(=O)C(=O)NO; barrier 65.9 ± 0.6 kcal/mol, reaction energy 1.2 ± 0.6 kcal/mol
5. Cc1o[nH]c(=O)c1O; barrier 68.5 ± 0.7 kcal/mol, reaction energy -9.5 ± 0.6 kcal/mol

C=C1CN/C(=C/O)CO1
1. C=C1NCC(=O)CC1O; barrier 36.2 ± 0.6 kcal/mol, reaction energy -26.9 ± 0.6 kcal/mol
2. C=C1CN=C(CO)CO1; barrier 61.9 ± 0.7 kcal/mol, reaction energy -9.4 ± 0.6 kcal/mol
3. C=C1CNC2(CO1)CO2; barrier 63.2 ± 0.7 kcal/mol, reaction energy 8.7 ± 0.6 kcal/mol
4. C=C1C[NH2+]/C(=[C-]/O)CO1; barrier 68.0 ± 0.6 kcal/mol, reaction energy 62.1 ± 0.6 kcal/mol
5. CC12CN1/C(=C/O)CO2; barrier 71.3 ± 0.6 kcal/mol, reaction energy 6.8 ± 0.6 kcal/mol

CNCCC(C)(F)C(C)C
1. C=C(CCNC)C(C)C.F; barrier 54.7 ± 0.7 kcal/mol, reaction energy 17.6 ± 0.7 kcal/mol
2. CNC/C=C(\C)C(C)C.F; barrier 56.3 ± 0.7 kcal/mol, reaction energy 16.4 ± 0.7 kcal/mol

C=C(CN)CBr.CC1C/C1=C\Br
1. C[C@H]1C=C1[C@H](Br)[C@@](C)(CN)CBr; barrier 44.2 ± 0.8 kcal/mol, reaction energy -13.2 ± 0.8 kcal/mol

C=NC(N)N(C)C
1. CN(C)C/N=C/N; barrier 48.3 ± 0.5 kcal/mol, reaction energy -8.8 ± 0.5 kcal/mol
2. C=N.CN(C)C=N; barrier 49.4 ± 0.5 kcal/mol, reaction energy 9.0 ± 0.5 kcal/mol
3. C=NC=N.CNC; barrier 52.6 ± 0.5 kcal/mol, reaction energy 17.2 ± 0.5 kcal/mol

CCNCF.NCCP
1. CCN.CCN(P)CF; barrier 67.3 ± 0.6 kcal/mol, reaction energy -2.3 ± 0.6 kcal/mol

CNCC(=S)B(N)COC
1. C=NCC(S)B(N)COC; barrier 54.7 ± 0.7 kcal/mol, reaction energy -3.4 ± 0.7 kcal/mol
2. CNCC(=S)[B-]1(OC)C[NH2+]1; barrier 62.1 ± 0.7 kcal/mol, reaction energy 0.7 ± 0.7 kcal/mol

C=C(Br)/C=C\Br.O=COC1=CS1
1. O=CO[C@]12S[C@H]1CC(Br)=C[C@@H]2Br; barrier 7.9 ± 0.8 kcal/mol, reaction energy -89.6 ± 0.8 kcal/mol
2. O=CO[C@]12CC(Br)=C[C@@H](Br)[C@H]1S2; barrier 11.0 ± 0.9 kcal/mol, reaction energy -89.2 ± 0.8 kcal/mol

C=COC(F)=S.CSC12C=C1C2
1. CS[C@]12C=C1[C@H]2CCOC(F)=S; barrier 25.3 ± 0.9 kcal/mol, reaction energy -23.4 ± 0.8 kcal/mol
2. CS[C@]12C=C1[C@H]2[C@@H](C)OC(F)=S; barrier 27.1 ± 0.9 kcal/mol, reaction energy -26.6 ± 0.8 kcal/mol

C=CBC1(C)CC1
1. C=CB1CCC1C; barrier 41.9 ± 0.5 kcal/mol, reaction energy -3.2 ± 0.5 kcal/mol
2. C=C/B=C(\C)CC; barrier 47.2 ± 0.7 kcal/mol, reaction energy 14.8 ± 0.5 kcal/mol
3. CC1(C2BC2)CC1; barrier 62.8 ± 0.5 kcal/mol, reaction energy 25.3 ± 0.5 kcal/mol
4. C=CBC(=C)CC; barrier 70.9 ± 2.1 kcal/mol, reaction energy -4.9 ± 0.5 kcal/mol
5. B1CCCC12CC2; barrier 90.0 ± 0.5 kcal/mol, reaction energy -11.7 ± 0.5 kcal/mol